Computed reactions, easiest found (gas phase, no zero-point energy; ±0.6 kcal/mol)

reaction, reaction energy, barrier (kcal/mol)
CC1=CC=C=C(Cl)C1>>C=C(C)/C=C\C#CCl  -2  33
CC1=CC=C=C(Cl)C1>>Cc1cccc(Cl)c1  -74  37
CC1=CC=C=C(Cl)C1>>CC1(Cl)C=CC#CC1  15  46
CC1=CC=C=C(Cl)C1>>CC12C=CC1=C(Cl)C2  26  52
CC1=CC=C=C(Cl)C1>>C=C1C=CC=C(Cl)C1  -44  81